Addition, calculated (gas phase, electronic energies; relative to separate molecules; closed-shell steps only; ±0.8 kcal/mol)

(barrier; kcal/mol)
C/C(S)=C1/CP1.CC/C(S)=C\S | CC[C@@](S)(C=S)[C@@]1([C@H](C)S)CP1 | 27.3
C/N=C(\F)CO.C=C1O[C@@H]2S[C@H]12 | C=N[C@](F)(CO)C[C@@H]1O[C@@H]2S[C@H]12 | 34.0
C#CC(=O)C=C.OC1OC=C1Br | C#CC(=O)[C@@H](C)[C@H]1OC(O)=C1Br | 34.5
C=COCNO.CC#CCC=N | C=C=C(CC=N)CCOCNO | 37.6
C=C(C)OC=N.N#CC#CCN | CC(CNCC#CC#N)OC=N | 60.6
C[C@@H]1CO[C@H]1P.N=C(F)N=C=S | C[C@@H]1CO[C@H]1PN[C@H](F)N=C=S | 70.5